Calculated relative energies of isomers, kcal/mol (gas phase, no zero-point energy; best shapes found; machine-learned potential, ±0.4 kcal/mol)

C/C(Cl)=C/CBr < C/C(Cl)=C(\C)Br < C=C(Cl)C(C)Br < C=C(Br)C(C)Cl
0.0, 1.8, 2.0, 3.1